Isomers by computed energy, kcal/mol (electronic energies, gas phase; best shapes found; from a machine-learned potential)

isomer,energy
ClC#CC1C=NOC1,0.0
C/C(C#CCl)=C\N=O,15.9 ± 2.1
C=C(C#CCl)CN=O,22.7 ± 0.6
ClC#CC1[C]NOC1,34.3 ± 0.6
ClC#C[C@H]1[C@H]2NO[C@@H]12,44.6 ± 0.6

isomer,energy
CO/N=C(\O)CCCO,0.0
CONC1(O)CCCO1,2.7 ± 0.6
COC1(NO)CCCO1,5.4 ± 0.6
CCCO/C(O)=N\OC,11.1 ± 0.6

isomer,energy
CC#C/C(CC)=C(\C)NC,0.0
CC#CC(CC)/C(C)=N/C,0.6 ± 0.7
C=N[C@]1(C)/C(=C/C)[C@@H]1CC,9.8 ± 0.7

isomer,energy
CC(=O)SN=O,0.0
CC(=O)ON=S,2.8 ± 0.4
CC(=O)[N+]([O-])=S,4.6 ± 0.5
C=C(O)SN=O,14.8 ± 0.4

isomer,energy
CC1(O)CC(=N)N(S)C1=O,0.0
CC(=N)N(S)C(=O)C(C)=O,15.7 ± 0.7
CC(=O)C(=O)CC(=N)NS,20.2 ± 0.7
C=C(N)N(S)C(=O)C(C)=O,23.0 ± 0.7

isomer,energy
CNC1=CC(C)(C)NC1,0.0
C/N=C(/C=C(C)C)CN,11.6 ± 0.6
CNC(=C=C(C)C)CN,23.5 ± 0.6